Calculated reactions, lowest barriers found (electronic energies, gas phase; products apart; closed-shell steps only)

Start: CN[C@H]1O[C@@H]1C
- C/N=C/C(C)O: barrier 31 ± 1 kcal/mol, ΔE = -16 ± 1 kcal/mol
- CNC(C)C=O: barrier 41 ± 1 kcal/mol, ΔE = -15 ± 1 kcal/mol
- C=CC(O)NC: barrier 62 ± 1 kcal/mol, ΔE = -7 ± 1 kcal/mol
- CCC(=O)NC: barrier 63 ± 2 kcal/mol, ΔE = -39 ± 1 kcal/mol
- CCO/C=N/C: barrier 66 ± 2 kcal/mol, ΔE = -15 ± 1 kcal/mol

Start: C=C1C=CSCC1
- C=C.C=C=CC=S: barrier 73 ± 1 kcal/mol, ΔE = 59 ± 1 kcal/mol
- C=CC(=C)/C=C\S: barrier 75 ± 2 kcal/mol, ΔE = 23 ± 1 kcal/mol
- C=C1CC[C@H]2S[C@@H]12: barrier 77 ± 2 kcal/mol, ΔE = 3 ± 1 kcal/mol
- C1=C2CCSC1C2: barrier 80 ± 1 kcal/mol, ΔE = 52 ± 1 kcal/mol
- C=CC(=C)CC=S: barrier 86 ± 1 kcal/mol, ΔE = 23 ± 1 kcal/mol

Start: C=CNN1C=C1
- N=CCC1C=N1: barrier 15 ± 1 kcal/mol, ΔE = -57 ± 1 kcal/mol
- C1=NC1.C=C=N: barrier 29 ± 1 kcal/mol, ΔE = -27 ± 1 kcal/mol
- C=CNC1C=N1: barrier 30 ± 1 kcal/mol, ΔE = -52 ± 1 kcal/mol

Start: C=C(C)CC(=O)O/C=N/C
- C=C(C)C=C=O.CNC=O: barrier 37 ± 1 kcal/mol, ΔE = 15 ± 1 kcal/mol
- C=C1CC(=O)OCN(C)C1: barrier 61 ± 1 kcal/mol, ΔE = -2 ± 1 kcal/mol

Start: CCCNC(C)C(C)=O
- CCCN/C(C)=C(\C)O: barrier 74 ± 1 kcal/mol, ΔE = 12 ± 1 kcal/mol
- C.C/C=N/CCC.[C-]#[O+]: barrier 81 ± 1 kcal/mol, ΔE = 19 ± 1 kcal/mol
- C.CCCNC(C)=C=O: barrier 88 ± 1 kcal/mol, ΔE = 32 ± 1 kcal/mol

Start: C=CC(O)S
- C=CC=S.O: barrier 42 ± 1 kcal/mol, ΔE = 8 ± 1 kcal/mol
- C=CC=O.S: barrier 44 ± 1 kcal/mol, ΔE = 9 ± 1 kcal/mol
- O/C=C/CS: barrier 52 ± 2 kcal/mol, ΔE = -2 ± 1 kcal/mol
- C=C.OC=S: barrier 56 ± 2 kcal/mol, ΔE = 12 ± 1 kcal/mol
- C[C@H]1S[C@@H]1O: barrier 57 ± 1 kcal/mol, ΔE = -5 ± 1 kcal/mol
- C=C=CO.S: barrier 63 ± 2 kcal/mol, ΔE = 34 ± 1 kcal/mol
- O[C@H]1C[C@@H]1S: barrier 63 ± 2 kcal/mol, ΔE = 9 ± 1 kcal/mol
- C[C@H]1O[C@@H]1S: barrier 73 ± 1 kcal/mol, ΔE = 10 ± 1 kcal/mol
- C=C=CS.O: barrier 81 ± 1 kcal/mol, ΔE = 25 ± 1 kcal/mol